Lowest calculated barriers found (gas phase, no zero-point energy; machine-learned potential)

# O=C(B1CC1)C(F)=S

| product | barrier (kcal/mol) | reaction energy (kcal/mol) | kind |
|---|---|---|---|
| FC1=C(B2CC2)OS1 | 49.3 ± 2.1 | 24.1 ± 0.6 | ring closure (ring of 4) |